Lowest calculated barriers found (gas phase, no zero-point energy; products apart)

# CC1CC(O)(O)ON1
- CC(CC(=O)O)NO: barrier 163 ± 2 kJ/mol   energy change -27 ± 2 kJ/mol
- CC1CC(=O)ON1.O: barrier 174 ± 2 kJ/mol   energy change 6 ± 2 kJ/mol  (loss of water)
- C=CCC(O)(O)ON: barrier 307 ± 2 kJ/mol   energy change 66 ± 2 kJ/mol
- CC(C)NOC(=O)O: barrier 317 ± 2 kJ/mol   energy change -37 ± 2 kJ/mol


# C/C(=C/S)CS
- C=C(C)C=S.S: barrier 147 ± 2 kJ/mol   energy change 66 ± 2 kJ/mol  (loss of hydrogen sulfide)
- CC(C=S)CS: barrier 204 ± 2 kJ/mol   energy change 6 ± 2 kJ/mol
- CC1(CS)CS1: barrier 228 ± 2 kJ/mol   energy change -13 ± 2 kJ/mol
- C=C(C)C(S)S: barrier 247 ± 9 kJ/mol   energy change 12 ± 2 kJ/mol  ([1,3] shift of a group)
- C=C(C=S)CS.[H][H]: barrier 329 ± 2 kJ/mol   energy change 142 ± 2 kJ/mol  (loss of hydrogen)


# O=C(CCCl)C(=O)CC1CO1
- O=C(/C=C/CO)C(=O)CCCl: barrier 225 ± 3 kJ/mol   energy change -46 ± 3 kJ/mol
- O=C(/C=C\CO)C(=O)CCCl: barrier 227 ± 3 kJ/mol   energy change -45 ± 3 kJ/mol
- O[C@]1(C[C@H]2CO2)O/C1=C/CCl: barrier 242 ± 3 kJ/mol   energy change 146 ± 3 kJ/mol
- CC(=O)CC(=O)C(=O)CCCl: barrier 260 ± 9 kJ/mol   energy change -121 ± 3 kJ/mol
- O=C(CC1CO1)/C(O)=C\CCl: barrier 302 ± 3 kJ/mol   energy change 42 ± 3 kJ/mol  ([1,3] hydrogen shift)


# CO[C@]1(S)CCC[C@H](C)N1
- COC1=NC(C)CCC1.S: barrier 105 ± 3 kJ/mol   energy change 21 ± 3 kJ/mol  (loss of hydrogen sulfide)
- CO[C@]1([S-])CCC[C@H](C)[NH2+]1: barrier 122 ± 3 kJ/mol   energy change 55 ± 3 kJ/mol  ([1,3] hydrogen shift)
- CC1CCCC(=S)N1.CO: barrier 158 ± 3 kJ/mol   energy change 4 ± 3 kJ/mol  (loss of methanol)
- CC1CCCC(S)=N1.CO: barrier 230 ± 3 kJ/mol   energy change 48 ± 3 kJ/mol  (loss of methanol)
- COC1=CCCC(C)N1.S: barrier 324 ± 3 kJ/mol   energy change 68 ± 3 kJ/mol  (loss of hydrogen sulfide)